Easiest reactions found, calculated (gas phase, electronic energies; reactants and products apart; closed-shell steps only; machine-learned potential)

C=C(CO)C1(C)CO1
* C=C(CO)C(C)C=O, ΔE -16.3 ± 0.3 kcal/mol, barrier 54.0 ± 2.0 kcal/mol
* CC1=C(CO)CCO1, ΔE -23.1 ± 0.3 kcal/mol, barrier 58.6 ± 0.3 kcal/mol  ([1,3] shift of a group)
* C=C(CO)C(=C)CO, ΔE -7.4 ± 0.3 kcal/mol, barrier 61.5 ± 0.4 kcal/mol
* C=CC1(C)CO1.C=O, ΔE 21.4 ± 0.3 kcal/mol, barrier 94.0 ± 0.3 kcal/mol  (loss of formaldehyde)

O=C(F)[C@@]1(F)[C@@H]2C[C@@H]21
* C=C/C=C(\F)C(=O)F, ΔE -26.2 ± 0.6 kcal/mol, barrier 46.0 ± 2.1 kcal/mol
* O=C(F)C(F)C1=CC1, ΔE 14.3 ± 0.6 kcal/mol, barrier 78.4 ± 0.6 kcal/mol
* O[C@@]1(F)[C@@]2(F)[C@@H]3C[C@]312, ΔE 66.3 ± 0.6 kcal/mol, barrier 82.6 ± 0.6 kcal/mol
* FC1(F)[C@@H]2C[C@@H]21.[C-]#[O+], ΔE 13.3 ± 0.6 kcal/mol, barrier 91.9 ± 0.8 kcal/mol  (loss of carbon monoxide)

C=C1O[C@@H]2S[C@H](C=S)N[C@H]1S2
* C=C([O-])/C=[NH+]\C(C=S)SC=S, ΔE 27.8 ± 0.8 kcal/mol, barrier 49.5 ± 0.8 kcal/mol
* C=C1C=N[C@@H](C=S)S[C@H](S)O1, ΔE 14.6 ± 0.8 kcal/mol, barrier 56.1 ± 0.8 kcal/mol
* C[C@@]12O[C@H]3S[C@@H]1N2[C@@H](C=S)S3, ΔE 7.1 ± 0.8 kcal/mol, barrier 62.8 ± 0.8 kcal/mol
* C=C1O[C@@H]2S[C@H]([C-]=S)[NH2+][C@H]1S2, ΔE 62.8 ± 0.8 kcal/mol, barrier 70.3 ± 0.8 kcal/mol  ([1,3] hydrogen shift)

C/C(=C(/[SiH2]S)N(C)O)C(O)F
* C/C(C=O)=C(/[SiH2]S)N(C)O.F, ΔE 10.5 ± 0.8 kcal/mol, barrier 44.5 ± 0.8 kcal/mol  (loss of hydrogen fluoride)
* CC(=C\F)/C(=[SiH]\S)N(C)O.O, ΔE 37.8 ± 0.8 kcal/mol, barrier 71.1 ± 0.8 kcal/mol  (loss of water)

C/N=C(\C)[C@@]1(Cl)C[C@@H]1S
* CC1=C(Cl)CC(S)N1C, ΔE -20.7 ± 0.6 kcal/mol, barrier 44.8 ± 2.1 kcal/mol  ([1,3] shift of a group)

CC#CC(/C=C\C)CN
* C=N.CC=C=C/C=C\C, ΔE 20.7 ± 0.7 kcal/mol, barrier 48.1 ± 0.6 kcal/mol
* C=C[C@@H]1/C(=C/C)[C@H]1CN, ΔE 5.7 ± 0.6 kcal/mol, barrier 51.4 ± 0.6 kcal/mol
* C/C=C\C1C=C(C)NC1, ΔE -27.0 ± 0.6 kcal/mol, barrier 78.8 ± 0.7 kcal/mol

C=COC.S=C=S
* COC1CC(=S)S1, ΔE -2.2 ± 0.5 kcal/mol, barrier 34.1 ± 0.5 kcal/mol  ([2+2] cycloaddition)
* COC1CSC1=S, ΔE 0.7 ± 0.5 kcal/mol, barrier 55.2 ± 0.5 kcal/mol  ([2+2] cycloaddition)
* C=CSC(=S)OC, ΔE -1.4 ± 0.5 kcal/mol, barrier 64.7 ± 0.6 kcal/mol
* CSC(=S)CC=O, ΔE -14.6 ± 0.5 kcal/mol, barrier 67.7 ± 0.5 kcal/mol
* C=COCC1SS1, ΔE 5.3 ± 0.5 kcal/mol, barrier 75.6 ± 2.1 kcal/mol

C=P(C)(C)C.S=C=S
* C=P(C)(C)SC(C)=S, ΔE -9.1 ± 0.6 kcal/mol, barrier 60.9 ± 0.6 kcal/mol

F[C@@H](N=S)[C@H]1CO1
* O=CCS/N=C/F, ΔE -41.1 ± 2.1 kcal/mol, barrier 37.8 ± 2.1 kcal/mol
* F[C@@H]1[C@H]2COSN12, ΔE -11.9 ± 2.1 kcal/mol, barrier 43.2 ± 2.1 kcal/mol
* F/C(=[NH+]/[S-])C1CO1, ΔE -10.1 ± 2.1 kcal/mol, barrier 48.4 ± 2.1 kcal/mol  ([1,2] hydrogen shift)
* F/C(=N/S)C1CO1, ΔE -20.2 ± 2.1 kcal/mol, barrier 49.4 ± 2.1 kcal/mol  ([1,3] hydrogen shift)
* F/C=N/SC1CO1, ΔE -18.0 ± 2.1 kcal/mol, barrier 49.9 ± 2.1 kcal/mol  ([1,3] shift of a group)
* FC1C=[O+]CN1[S-], ΔE -0.9 ± 2.1 kcal/mol, barrier 50.3 ± 2.1 kcal/mol  ([1,3] shift of a group)
* [O-]CC(F)C=[N+]=S, ΔE 23.6 ± 2.1 kcal/mol, barrier 66.4 ± 2.1 kcal/mol

C=CNNC=C.C=NC=C=NS
* C=CNNC1C/C(=N\S)C=[N+]1[CH2-], ΔE -34.0 ± 0.8 kcal/mol, barrier 12.6 ± 0.8 kcal/mol  ([3+2] cycloaddition)
* C=CNN(C=C)C(/C=N/C)=N\S, ΔE -41.0 ± 0.8 kcal/mol, barrier 58.2 ± 0.9 kcal/mol  (addition)

C[C@@H]1NCC[C@]1(O)S[C@@H](N)O
* CC1NCCC1=O.[NH3+]C(O)[S-], ΔE 26.0 ± 0.8 kcal/mol, barrier 22.2 ± 0.8 kcal/mol
* C[C@@H]1NCC[C@]1(O)SC=O.N, ΔE 2.3 ± 0.8 kcal/mol, barrier 42.0 ± 0.8 kcal/mol  (loss of ammonia)
* CC1NCCC1=O.NC(O)S, ΔE 9.6 ± 0.8 kcal/mol, barrier 47.6 ± 0.8 kcal/mol
* C[C@@H]1NCC[C@]1(O)SC=N.O, ΔE 6.0 ± 0.8 kcal/mol, barrier 58.4 ± 0.8 kcal/mol  (loss of water)
* C[C@@H]1NCC[C@]1(O)[NH2+][C@@H](O)[S-], ΔE 10.0 ± 0.8 kcal/mol, barrier 66.1 ± 0.8 kcal/mol  ([1,3] shift of a group)

CN(O)SC(=O)NCF
* CN=O.OC(=S)NCF, ΔE 20.9 ± 0.6 kcal/mol, barrier 29.0 ± 0.6 kcal/mol
* C=NO.OC(=S)NCF, ΔE 8.0 ± 0.6 kcal/mol, barrier 46.4 ± 0.6 kcal/mol
* CN(O)S/C(O)=N\CF, ΔE 18.7 ± 0.6 kcal/mol, barrier 48.8 ± 0.6 kcal/mol  ([1,3] hydrogen shift)
* CN=O.O=C(S)NCF, ΔE 16.7 ± 0.6 kcal/mol, barrier 55.8 ± 2.1 kcal/mol